Calculated reactions and barriers (electronic energies, gas phase; reactants and products apart; from a machine-learned potential)

CO[BH:3]C(C)C.[BH2-]1[SH+]C[C:1]1=[O:2]>>CO[B:3](C(C)C)[O:2][CH:1]1[BH2-][SH+]C1
broken B3-H4; formed C1-H4, O2-B3
barrier 59 ± 3 kJ/mol; energy change -202 ± 3 kJ/mol

COBC(C)C.O=[C:1]1[BH2-][SH+:3][CH2:2]1>>COBC(C)C.[O+]#[C:1][BH2-][S:3][CH3:2]
broken C1-C2, S3-H4; formed C2-H4
barrier 184 ± 3 kJ/mol; energy change -107 ± 3 kJ/mol

* * *

C=C(C)[C:2]#COC=[CH2:1]>>C=C(C)[C:2]1=[C-][O+]=C[CH2:1]1
formed C1-C2
barrier 188 ± 1 kJ/mol; energy change +75 ± 1 kJ/mol

CC(C#[C:3]O[CH:2]=[CH2:1])=[CH2:4]>>CC1=C=[C:3]2O[CH:2]2[CH2:1][CH2:4]1
formed C1-C4, C2-C3
barrier 224 ± 1 kJ/mol; energy change +92 ± 1 kJ/mol

C=C(C)[C:3]#C[O:2][CH:1]=C>>C=C(C)[C:3](=C=[O:2])[CH:1]=C
broken C1-O2; formed C1-C3
barrier 226 ± 1 kJ/mol; energy change -161 ± 1 kJ/mol